Calculated reaction path (electronic energies, gas phase; ±0.6 kcal/mol)

C/N=N\CC(=O)NCO → C/N=N\CC(=N)O.C=O (loss of formaldehyde)

Start (Å)
C -0.5 2.7 -1.9
N -1.5 1.8 -1.2
N -1.1 0.9 -0.6
C 0.4 0.6 -0.6
C 0.7 -0.7 0.3
O 1.8 -1.0 0.4
N -0.4 -1.3 0.8
C -0.1 -2.5 1.6
O 0.6 -2.2 2.8
H -1.1 3.5 -2.4
H 0.2 3.1 -1.2
H -0.0 2.1 -2.7
H 0.9 1.4 -0.1
H 0.7 0.4 -1.6
H -1.3 -0.9 0.7
H 0.4 -3.2 1.0
H -1.1 -2.9 1.9
H 1.5 -1.9 2.5

Saddle point (Å), 31.9 kcal/mol above the start
C -0.4 2.6 -2.1
N -1.4 1.8 -1.5
N -1.1 0.8 -0.8
C 0.3 0.6 -0.5
C 0.5 -0.6 0.4
O 1.7 -0.9 0.7
N -0.5 -1.3 0.8
C -0.1 -2.7 2.1
O 1.0 -2.4 2.6
H -0.9 3.4 -2.7
H 0.2 3.1 -1.3
H 0.3 2.1 -2.7
H 0.7 1.5 0.0
H 0.9 0.4 -1.4
H -1.4 -1.0 0.5
H -0.2 -3.5 1.3
H -1.0 -2.5 2.7
H 1.7 -1.6 1.5

Product (Å), 22.8 kcal/mol from the start
C -0.2 2.6 -2.5
N -1.3 1.8 -2.1
N -1.1 0.9 -1.2
C 0.2 0.7 -0.6
C 0.1 -0.4 0.4
O 1.3 -0.6 0.9
N -0.9 -1.1 0.7
C 0.1 -3.1 3.0
O 1.2 -2.6 2.8
H -0.5 3.3 -3.2
H 0.3 3.2 -1.6
H 0.6 2.0 -2.9
H 0.5 1.6 -0.1
H 0.9 0.5 -1.4
H -1.7 -0.8 0.1
H -0.8 -2.8 2.3
H -0.1 -3.9 3.7
H 1.3 -1.3 1.6

Bond lengths, start to saddle to product (Å; atoms in order): N7–C8 1.45, 1.89, 3.19; O9–H18 0.96, 1.51, 1.80; O6–H18 2.28, 1.02, 0.98


CC([SiH3])([SiH3])OC=S → CC([SiH3])([SiH3])SC=O ([1,3] shift of a group)

Start (Å)
C -0.2 -1.0 -1.3
C 0.1 0.0 -0.2
Si 0.1 -0.8 1.6
Si 1.8 0.8 -0.4
O -0.8 1.2 -0.3
C -2.0 1.1 0.1
S -2.8 -0.1 0.7
H 0.5 -1.8 -1.3
H -0.1 -0.5 -2.3
H -1.2 -1.4 -1.2
H -0.6 -2.1 1.6
H 1.5 -1.1 1.8
H -0.4 0.1 2.6
H 2.2 1.7 0.7
H 2.8 -0.3 -0.5
H 1.8 1.6 -1.7
H -2.5 2.1 -0.1

Saddle point (Å), 36.1 kcal/mol above the start
C -0.2 -1.2 -1.3
C 0.2 -0.3 -0.1
Si 0.0 -1.0 1.7
Si 1.7 0.8 -0.4
O -0.6 1.8 -0.4
C -1.8 1.6 -0.1
S -2.4 0.2 0.5
H 0.7 -1.7 -1.6
H -0.5 -0.6 -2.1
H -1.0 -1.9 -1.0
H -1.0 -2.1 1.7
H 1.4 -1.5 2.0
H -0.3 0.1 2.6
H 1.9 1.7 0.7
H 2.8 -0.2 -0.4
H 1.6 1.4 -1.7
H -2.5 2.5 -0.1

Product (Å), -18.0 kcal/mol from the start
C -0.2 -1.0 -1.2
C -0.1 -0.3 0.1
Si 0.2 -1.5 1.5
Si 1.4 0.9 0.1
O -0.7 2.2 -1.3
C -1.6 1.9 -0.6
S -1.6 0.6 0.5
H 0.7 -1.6 -1.4
H -0.4 -0.4 -2.0
H -1.1 -1.8 -1.2
H -1.0 -2.3 1.7
H 1.3 -2.4 1.1
H 0.5 -0.8 2.8
H 1.1 2.1 0.8
H 2.5 0.2 0.8
H 1.9 1.1 -1.3
H -2.5 2.5 -0.5

Bond lengths, start to saddle to product (Å; atoms in order): C2–O5 1.47, 2.29, 2.91; C2–S7 3.09, 2.76, 1.81